Isomers, calculated energies in kcal/mol (gas phase, electronic energies; best shapes found; ±0.6 kcal/mol)

C=C=NC(CC)C(=O)Br  0
C=CN1OC1(Br)/C=C\C  55
C=C=NO/C(Br)=C\CC  58

---

C/C(CO)=C(Br)/C=N/O  0
C[C@]12CON(C[C@@H]1Br)O2  15
C/C(CO)=C(\Br)CN=O  17
CC1=C(Br)CN(O)OC1  23